Computed activation energies (gas phase, electronic energies; relative to separate molecules; closed-shell steps only; machine-learned potential)

reaction, barrier (kcal/mol)
COCN(C#CSC)SCO>>COCN=C=CSC.OC=S  31.6 ± 0.8
COCN(C#CSC)SCO>>C=O.COC[N+]([S-])=C=CSC  46.2 ± 0.8
COCN(C#CSC)SCO>>C=O.COCN(S)C#CSC  60.8 ± 0.8
COCN(C#CSC)SCO>>COC[N+](=C=C(C)[S-])SCO  70.6 ± 0.8
BrCC1C=CN1.O=CN=C=C=S>>S=C=C=NCO[C@H]1C=N[C@@H]1CBr  46.1 ± 2.3
FC(=S)C(S)=C1CC1>>C=C1CSC(F)=C1S  29.2 ± 0.6
FC(=S)C(S)=C1CC1>>FC1(S)SC1=C1CC1  41.2 ± 2.1
FC(=S)C(S)=C1CC1>>F/C(S)=C1/SC12CC2  43.6 ± 2.1
FC(=S)C(S)=C1CC1>>F/C(S)=C(\S)C1=CC1  44.0 ± 0.6
FC(=S)C(S)=C1CC1>>FC1(S)C(=S)C12CC2  45.0 ± 0.6
FC(=S)C(S)=C1CC1>>CCC1=C(C(F)=S)S1  53.8 ± 0.6
OCC(Br)Br>>Br.O/C=C/Br  58.9 ± 0.3
OCC(Br)Br>>Br.O=CCBr  59.2 ± 0.4
OCC(Br)Br>>Br.BrC1CO1  60.5 ± 0.5
OCC(Br)Br>>OC(Br)CBr  65.3 ± 0.4
OCC(Br)Br>>C=C(Br)Br.O  74.2 ± 0.4
OCC(Br)Br>>O=CC(Br)Br.[H][H]  96.1 ± 0.3
Br.COCCCBr>>BrCCCBr.CO  46.6 ± 0.5
C=CCCC(Br)[N+](=O)[O-]>>Br[C@H]1CC[C@H]2CON1O2  32.0 ± 0.7
C=CCCC(Br)[N+](=O)[O-]>>Br[C@H]1CC[C@@H]2CON1O2  33.9 ± 0.7
C=CCCC(Br)[N+](=O)[O-]>>C=CC/C=C\Br.O=NO  50.3 ± 0.6
C=CCCC(Br)[N+](=O)[O-]>>C=CCCC(Br)ON=O  65.5 ± 0.6
C=CCCC(Br)[N+](=O)[O-]>>C=CCC/C(Br)=[N+](\[O-])O  66.6 ± 0.6